Isomers by computed energy, kcal/mol (gas phase, electronic energies; best shapes found; ±0.7 kcal/mol)

O=C1OCC2=C1CCC2F  0.0
O=C1OC=C2[C@H]1CC[C@H]2F  6.7
O=C1C(=O)[C@@H]2CC[C@@H](F)[C@H]12  18.1
O=C=C1CC[C@@H](F)[C@@H]1C=O  22.2
O=C=C1CCC(F)/C1=C\O  28.0

O[C@@]12CS[C@@H]1CCC[C@H]2F  0.0
O[C@@]1(CS)C=CCC[C@H]1F  4.4
F[C@@H]1CCC[C@@H]2O[C@]12CS  15.7

NC1=C(N)C(=O)C=CC1  0.0
C=C/C=C(/N)C(N)=C=O  44.1
NC(=C=O)C1(N)C=CC1  60.9

CCC1=CC(=N)SC1  0.0
CC/C(=C/C#N)CS  8.4
CCC1(C=C=N)CS1  33.4
CC/C(C#CN)=C\S  45.6
CCC(=C=C=N)CS  48.5

CC1(Cl)C(=N)CSCC1=S  0.0
C/C(Cl)=C1\CSCC(=N)S1  1.1
C/C(Cl)=C(/S)CSCC#N  2.6
C=C(Cl)C(=C)SC(=N)CS  17.7
C=C(SC(=N)C=S)C(C)Cl  19.5
C=C(N)S/C(C=S)=C(/C)Cl  21.4

CB(N)CC/C(N)=C/S  0.0
CB(N)CCC(=N)CS  1.4
CB(N)[C@@H]1C[C@]1(N)CS  10.6
CB(N)CCC(=[NH2+])C[S-]  16.3